Calculated relative energies of isomers, kcal/mol (electronic energies, gas phase; best shapes found; machine-learned potential)

C1=CCCC1 < C=C/C=C/C < C=CC1CC1 < C=C=CCC
0.0, 11.7 ± 0.2, 22.5 ± 0.2, 26.9 ± 0.2

C/C=C1\ONSC(C)=C1F < C=C1SNOC(CC)=C1F < C/C=C([O-])/C(F)=C(/C)[S+]=N
0.0, 2.5 ± 0.7, 11.4 ± 2.1

C=C(C)C(N)(Cl)CN < C=C(C)C(CN)NCl < CC1(C)NCC1NCl
0.0, 32.9 ± 0.6, 37.1 ± 0.6

C=C1CCCC1(Cl)Cl < C=CC(=C)C(C)(Cl)Cl < CC(Cl)(Cl)C1=CCC1 < C=CC1(C)CC1(Cl)Cl
0.0, 16.2 ± 0.6, 21.1 ± 0.6, 26.5 ± 0.6